Lowest calculated barriers found (electronic energies, gas phase; products apart; ±0.7 kcal/mol)

C=CC(OC(C)=N)c1ccncc1
→ CC(=O)NC/C=C/c1ccncc1: barrier 38 kcal/mol; ΔE = -19 kcal/mol
→ C=CC(O)c1ccncc1.CC#N: barrier 63 kcal/mol; ΔE = +10 kcal/mol
→ C=C=N.C=CC(O)c1ccncc1: barrier 76 kcal/mol; ΔE = +38 kcal/mol

C=CC(C=O)OC(C)=N
→ C=C/C(=C/O)OC(C)=N: barrier 29 kcal/mol; ΔE = +1 kcal/mol
→ C=C[C@@H]1OC(=C)N[C@@H]1O: barrier 47 kcal/mol; ΔE = +3 kcal/mol
→ C=C1N[C@@H](C)[C@@H](C=O)O1: barrier 61 kcal/mol; ΔE = -2 kcal/mol
→ CC(=O)NC/C=C/C=O: barrier 66 kcal/mol; ΔE = -20 kcal/mol
→ C=CC1[C]O1.CC(N)=O: barrier 66 kcal/mol; ΔE = +58 kcal/mol